Lowest calculated barriers found (gas phase, no zero-point energy; reactants and products apart; closed-shell steps only)

reactant: C1OOP2OC12
product: O=CCOP=O
barrier: 14 ± 1 kcal/mol
reaction energy: -79 ± 1 kcal/mol

reactant: C1OOP2OC12
product: O=POC1CO1
barrier: 23 ± 2 kcal/mol
reaction energy: -62 ± 1 kcal/mol

reactant: C1OOP2OC12
product: C=COP1OO1
barrier: 49 ± 1 kcal/mol
reaction energy: -10 ± 1 kcal/mol

* * *

reactant: NC1=CNO1
product: N=CC(N)=O
barrier: 14 ± 1 kcal/mol
reaction energy: -77 ± 1 kcal/mol

* * *

reactant: ClC1=CCN=C1.N#C[C@H]1C[C@@H]1O
product: N=C([C@@H]1N=CC=C1Cl)[C@H]1C[C@@H]1O
barrier: 30 ± 1 kcal/mol
reaction energy: -9 ± 1 kcal/mol

reactant: ClC1=CCN=C1.N#C[C@H]1C[C@@H]1O
product: O[C@H]1CC=C=N[C@H]2CN=C[C@@]12Cl
barrier: 62 ± 1 kcal/mol
reaction energy: -3 ± 1 kcal/mol

* * *

reactant: C=C(O)NCC.CC(=S)n1ncnn1
product: CCNC(=O)CSC(C)n1ncnn1
barrier: 7 ± 1 kcal/mol
reaction energy: -45 ± 1 kcal/mol

reactant: C=C(O)NCC.CC(=S)n1ncnn1
product: CCNC(=O)CC1N=NN(C(C)=S)N1
barrier: 18 ± 1 kcal/mol
reaction energy: -20 ± 1 kcal/mol

reactant: C=C(O)NCC.CC(=S)n1ncnn1
product: C=C(SC(C)(O)NCC)n1ncnn1
barrier: 18 ± 1 kcal/mol
reaction energy: -13 ± 1 kcal/mol

* * *

reactant: CC/C=C\S
product: CCCC=S
barrier: 51 ± 1 kcal/mol
reaction energy: 0 ± 1 kcal/mol

reactant: CC/C=C\S
product: C.C=CC=S
barrier: 65 ± 1 kcal/mol
reaction energy: 17 ± 1 kcal/mol

* * *

reactant: CC(=O)COP.COC1CC1=O
product: CO[C@H]1C[C@@]1(O)O/C(C)=C/OP
barrier: 28 ± 1 kcal/mol
reaction energy: -12 ± 1 kcal/mol

* * *

reactant: C[C@@H]1CC[C@H](N)CC1
product: C[C@H]1C[CH-][C@@H]([NH3+])CC1
barrier: 77 ± 1 kcal/mol
reaction energy: 76 ± 1 kcal/mol

reactant: C[C@@H]1CC[C@H](N)CC1
product: CCC(C)CCC=N
barrier: 104 ± 1 kcal/mol
reaction energy: 17 ± 1 kcal/mol

* * *

reactant: COC1=C=NC(=N)C(C)C1
product: CO[C@]1(C#N)C[C@H](C)C1=N
barrier: 40 ± 1 kcal/mol
reaction energy: -30 ± 1 kcal/mol

reactant: COC1=C=NC(=N)C(C)C1
product: C[C@H]1C[C@@H]2OCC2=NC1=N
barrier: 67 ± 2 kcal/mol
reaction energy: -33 ± 1 kcal/mol

reactant: COC1=C=NC(=N)C(C)C1
product: COC1=C=NC(N)=C(C)C1
barrier: 72 ± 1 kcal/mol
reaction energy: 5 ± 1 kcal/mol

* * *

reactant: CSC(C)(Br)/C(C)=C/[SiH3]
product: CS[C@]1(C)[C@H]([SiH3])[C@@]1(C)Br
barrier: 40 ± 1 kcal/mol
reaction energy: 7 ± 1 kcal/mol

reactant: CSC(C)(Br)/C(C)=C/[SiH3]
product: C/C(Br)=C(/C)C[SiH3].C=S
barrier: 44 ± 1 kcal/mol
reaction energy: 25 ± 1 kcal/mol

reactant: CSC(C)(Br)/C(C)=C/[SiH3]
product: C/C(=C\[SiH3])C(C)(C)SBr
barrier: 57 ± 1 kcal/mol
reaction energy: -4 ± 1 kcal/mol

* * *

reactant: CCCON(S)C=O
product: CCC=O.O/C=N\S
barrier: 43 ± 1 kcal/mol
reaction energy: -21 ± 1 kcal/mol

reactant: CCCON(S)C=O
product: CCCO.O=CN=S
barrier: 44 ± 1 kcal/mol
reaction energy: 7 ± 2 kcal/mol

* * *

reactant: C=C1N=CCN1C
product: Cc1nccn1C
barrier: 67 ± 1 kcal/mol
reaction energy: -26 ± 1 kcal/mol

reactant: C=C1N=CCN1C
product: C=C1[N-]CC[N+]1=C
barrier: 73 ± 2 kcal/mol
reaction energy: 46 ± 1 kcal/mol

reactant: C=C1N=CCN1C
product: C=C1N[C]CN1C
barrier: 80 ± 1 kcal/mol
reaction energy: 32 ± 1 kcal/mol

reactant: C=C1N=CCN1C
product: C=CCN(C)C#N
barrier: 104 ± 1 kcal/mol
reaction energy: 8 ± 1 kcal/mol

* * *

reactant: CC(C)=C(C)CC(O)(O)O
product: CC(C)=C(C)CC(=O)O.O
barrier: 40 ± 1 kcal/mol
reaction energy: -2 ± 1 kcal/mol

reactant: CC(C)=C(C)CC(O)(O)O
product: CC(O)(O)O.CC1=C(C)C1
barrier: 118 ± 2 kcal/mol
reaction energy: 51 ± 1 kcal/mol